Isomers by computed energy, kcal/mol (gas phase, electronic energies; best shapes found; ±0.5 kcal/mol)

CC1(N)CCCC1  0.0
C[C@H]1CC[C@H](N)C1  1.3
CC1(C)CCCN1  4.2
C=C(C)CC(C)N  14.6
C=C(C)CCCN  17.1

---

COCC(C)(F)CN  0.0
CNCC(CO)CF  1.2
COCCC(F)CN  3.8
COCCC(N)CF  4.2
COCC(CN)CF  6.5